Calculated reactions (gas phase, electronic energies; relative to the pair in contact; from a machine-learned potential, ±3 kJ/mol)

COC(/C=C/Cl)=[O:1].O=[N+]=[O:2]>>C/[O+]=C(/C=C/Cl)[O:1][O:2]N=O
formed O1–O2
activation energy 125 kJ/mol   ΔE +101 kJ/mol

COC(/[CH:1]=C/Cl)=[O:2].O=[N+:4]=[O:3]>>COC(=[C:1]=CCl)[O:2][N+:4](=O)[OH:3]
broken C1–H5; formed O2–N4, H5–O3
activation energy 290 kJ/mol   ΔE +271 kJ/mol